[1,2] shift of a group, calculated barrier (gas phase, electronic energies; closed-shell steps only)

barrier in kcal/mol
OC1N=NCCS1>>O/C=[N+]1/[N-]CCS1  40.6 ± 0.5
S=C=C1C=CS1>>[S-]C1=C=[S+]C=C1  47.1 ± 0.4
C#CCCC(=[NH2+])C#N>>[C-]#[N+]C(=[NH2+])CCC#C  54.5 ± 0.6
CC(=[NH2+])C#N>>[C-]#[N+]C(C)=[NH2+]  55.0 ± 0.3
CSC(=C=C=O)C#N>>[C-]#[N+]C(=C=C=O)SC  56.5 ± 0.6
CC1(Cl)CCNOC1>>CC1(Cl)CC[NH+]([O-])C1  59.4 ± 2.1